Lowest calculated barriers found (gas phase, no zero-point energy; reactants and products apart; ±3 kJ/mol)

reaction, barrier, reaction energy (kJ/mol)
OC1(Cl)CCC=C1[SiH3]>>Cl.O=C1CCC=C1[SiH3],96,13
OC1(Cl)CCC=C1[SiH3]>>Cl.OC1=C([SiH3])C=CC1,128,63
OC1(Cl)CCC=C1[SiH3]>>O.[SiH3]C1=C(Cl)CC=C1,286,60
OC1(Cl)CCC=C1[SiH3]>>O.[SiH3]C1=CCC=C1Cl,302,58
OC1(Cl)CCC=C1[SiH3]>>[SiH3][C@@]12CCC[C@]1(Cl)O2,302,66
OC1(Cl)CCC=C1[SiH3]>>O=C(Cl)CC/C=C/[SiH3],337,14
ON1PS[C@@H]2O[C@H]1[C@@H]2[SiH3]>>O=CC([SiH3])/C=[N+](/O)P[S-],95,-22
ON1PS[C@@H]2O[C@H]1[C@@H]2[SiH3]>>OPN1S[C@@H]2O[C@H]1[C@@H]2[SiH3],163,-105
ON1PS[C@@H]2O[C@H]1[C@@H]2[SiH3]>>[O-][C@H]1[C@H]([SiH3])C=[S+]PN1O,182,147
ON1PS[C@@H]2O[C@H]1[C@@H]2[SiH3]>>O=CN(O)PS/C=C\[SiH3],194,-80
ON1PS[C@@H]2O[C@H]1[C@@H]2[SiH3]>>O.[SiH3][C@H]1[C@H]2N=PS[C@@H]1O2,209,-130
C=CC(F)F.CCC1(C)BN1>>CC[C@@]1(C)C[C@H](C(F)F)BN1,41,-309
C=CC(F)F.CCC1(C)BN1>>C=C(BNC(C)CC)C(F)F,111,-244
C=CC(F)F.CCC1(C)BN1>>C[C@@H](CC[C@]1(C)BN1)C(F)F,393,-111
CC(C)=C1BC1>>C=C1BC1(C)C,80,33
C/C=C1/CC(Cl)NN(C)C1>>C/C=C1/CC=NN(C)C1.Cl,80,33
C/C=C1/CC(Cl)NN(C)C1>>C=C(CC)CC(Cl)/N=N/C,212,29
C/C=C1/CC(Cl)NN(C)C1>>C/C=C1/C[C-](Cl)N[NH+](C)C1,283,274
C/C=C1/CC(Cl)NN(C)C1>>C=NC/C(=C\C)CC(N)Cl,320,-37
C/C=C1/CC(Cl)NN(C)C1>>CC[C@@]12C[C@@H](Cl)N1N(C)C2,380,104
C/C=C1/CC(Cl)NN(C)C1>>C/C=C1/C[C-](Cl)[NH2+]N(C)C1,391,243
CC#CC(=N)N.ClCC1C[SiH2]1>>CC(=C=C(N)N)[Si@@H]1C[C@H]1CCl,217,-83